Calculated reactions (gas phase, electronic energies; relative to separate molecules; closed-shell steps only; machine-learned potential)

{"reactant": "BrC(Br)C1CC1.CBOC(C)F", "reactions_ev": [{"product": "CB(C[C@@H](C)C(Br)Br)O[C@H](C)F", "barrier": 2.18, "error": 0.04}, {"product": "CB(CCCC(Br)Br)OC(C)F", "barrier": 2.28, "error": 0.04}, {"product": "CBO.C[C@@H](F)[C@H]1C[C@@H]1C(Br)Br", "barrier": 4.27, "error": 0.04}, {"product": "C.CBOC(F)C(Br)(Br)C1CC1", "barrier": 4.67, "error": 0.04}]}

{"reactant": "C/C=C/[C@@]12C=CC[C@]1(C)O2", "reactions_ev": [{"product": "C=C/C=C(/C=C/C)C(C)=O", "barrier": 1.54, "error": 0.09}, {"product": "C=C1CC=C/C(=C/CC)O1", "barrier": 1.93, "error": 0.02}, {"product": "C/C=C/C1=CC=CC1(C)O", "barrier": 2.18, "error": 0.09}, {"product": "CC=C=C1C=CCC1(C)O", "barrier": 2.55, "error": 0.09}, {"product": "C[C@@H]1C=C2C=CC[C@]1(C)O2", "barrier": 3.09, "error": 0.02, "type": "[1,3] shift of a group"}]}

{"reactant": "CCC(C)N(C)[SiH3]", "reactions_ev": [{"product": "CC1CC[SiH2]N1C.[H][H]", "barrier": 3.06, "error": 0.02, "type": "loss of hydrogen"}, {"product": "C=CCC.CN[SiH3]", "barrier": 3.19, "error": 0.02}, {"product": "CC/C(C)=N/C.[SiH4]", "barrier": 3.28, "error": 0.02}, {"product": "CC/C(C)=N\\C.[SiH4]", "barrier": 3.37, "error": 0.02}, {"product": "C=NC(C)CC.[SiH4]", "barrier": 3.62, "error": 0.02}, {"product": "C.C/C=C/N(C)[SiH3]", "barrier": 4.63, "error": 0.02, "type": "loss of methane"}]}

{"reactant": "CC1NCOS1.NC(N)=C=C=S", "reactions_ev": [{"product": "CC1SOCN1C([C]S)=C(N)N", "barrier": 1.51, "error": 0.04, "type": "addition"}]}

{"reactant": "C=C(O)C(=S)OC", "reactions_ev": [{"product": "COC1=C(O)CS1", "barrier": 2.09, "error": 0.02, "type": "ring closure (ring of 4)"}, {"product": "COC1(S)CC1=O", "barrier": 2.22, "error": 0.02}, {"product": "CC1(O)COC1=S", "barrier": 2.69, "error": 0.03}, {"product": "COC(=S)C(C)=O", "barrier": 2.91, "error": 0.02, "type": "[1,3] hydrogen shift"}]}

{"reactant": "CC(O)N1C=CCN1", "reactions_ev": [{"product": "C1=NNCC1.CC=O", "barrier": 1.85, "error": 0.02, "type": "loss of acetaldehyde"}, {"product": "C1=CNNC1.CC=O", "barrier": 1.95, "error": 0.02, "type": "loss of acetaldehyde"}, {"product": "CC(O)[N+]1=CCC[N-]1", "barrier": 2.21, "error": 0.03, "type": "hydrogen shift"}, {"product": "C1=NNCC1.C=CO", "barrier": 2.33, "error": 0.03}, {"product": "C=CN1C=CCN1.O", "barrier": 2.67, "error": 0.02, "type": "loss of water"}]}

{"reactant": "C/N=N/[C@@](Cl)(Br)[C@H](O)CO", "reactions_ev": [{"product": "CN/N=C(\\Cl)Br.O=CCO", "barrier": 1.52, "error": 0.03}, {"product": "Br.C=N/N=C(\\Cl)C(O)CO", "barrier": 2.19, "error": 0.09, "type": "loss of hydrogen bromide"}, {"product": "CN/N=C(/Cl)Br.O/C=C\\O", "barrier": 2.3, "error": 0.03}, {"product": "C=N/N=C(\\Br)C(O)CO.Cl", "barrier": 2.6, "error": 0.09, "type": "loss of hydrogen chloride"}]}

{"reactant": "BOC1(PC)CN1", "reactions_ev": [{"product": "BO/C(CN)=P/C", "barrier": 2.27, "error": 0.02}, {"product": "BO/C(CN)=P\\C", "barrier": 2.48, "error": 0.09}, {"product": "BO.C/P=C1\\CN1", "barrier": 2.77, "error": 0.02}]}